Calculated reaction path (gas phase, no zero-point energy; ±0.6 kcal/mol)

C[C@H]1CO[C@@](C)(O)[C@@H]1Cl → CC(=O)[C@H](Cl)[C@@H](C)CO

Start (Å)
C -1.573 1.899 0.631
C -0.342 1.106 0.239
C 0.447 0.501 1.387
O 1.295 -0.450 0.750
C 0.546 -1.103 -0.259
C 1.489 -1.405 -1.397
O -0.039 -2.281 0.252
C -0.647 -0.161 -0.549
Cl -0.963 0.157 -2.269
H -2.244 1.291 1.237
H -1.302 2.783 1.206
H -2.114 2.225 -0.255
H 0.338 1.722 -0.352
H -0.218 0.006 2.103
H 1.079 1.211 1.915
H 2.326 -1.982 -1.006
H 0.981 -1.976 -2.170
H 1.874 -0.484 -1.826
H 0.678 -2.868 0.506
H -1.544 -0.642 -0.166

Saddle point (Å), 43.3 kcal/mol above the start
C -1.456 1.869 0.622
C -0.309 0.947 0.263
C 0.376 0.324 1.466
O 1.205 -0.714 0.921
C 0.426 -1.303 -0.481
C 1.457 -1.282 -1.568
O 0.153 -2.450 0.098
C -0.722 -0.277 -0.543
Cl -1.165 0.157 -2.213
H -2.213 1.334 1.197
H -1.107 2.711 1.218
H -1.927 2.263 -0.276
H 0.442 1.489 -0.318
H -0.357 -0.110 2.150
H 1.002 1.029 2.009
H 2.329 -1.829 -1.221
H 1.041 -1.792 -2.436
H 1.731 -0.271 -1.856
H 0.760 -1.793 1.049
H -1.597 -0.756 -0.108

Product (Å), 5.5 kcal/mol from the start
C -1.266 1.882 0.538
C -0.216 0.810 0.275
C 0.333 0.308 1.611
O 1.537 -0.431 1.480
C 0.173 -1.497 -0.731
C 1.261 -1.368 -1.757
O 0.051 -2.479 -0.029
C -0.803 -0.345 -0.541
Cl -1.349 0.223 -2.154
H -2.080 1.480 1.146
H -0.822 2.716 1.080
H -1.691 2.262 -0.387
H 0.618 1.240 -0.285
H -0.433 -0.275 2.132
H 0.562 1.176 2.229
H 2.104 -1.981 -1.453
H 0.885 -1.727 -2.714
H 1.567 -0.333 -1.888
H 1.320 -1.365 1.467
H -1.683 -0.745 -0.042

Changing bonds at start, saddle and product (Å; atoms numbered as listed): O4–C5 1.42, 1.71, 2.81; O7–H19 0.96, 1.31, 2.26; O4–H19 2.51, 1.17, 0.96